Calculated relative energies of isomers, kcal/mol (electronic energies, gas phase; best shapes found)

CC1(PN)N=CC1=C=O < C[C@]12N3C[C@@]1(C=O)P2N3 < CC12PNN1CC2=C=O < CC1=C(C#[O+])CN1N[PH-]
0.0, 29.0 ± 0.6, 36.0 ± 0.6, 65.9 ± 2.1

CO[C@@]1(C)C[C@H]([O-])CO1 < CO[C@](C)([O-])C[C@H]1CO1 < COC(C)(O)/C=C/C[O-] < CO[C@@]1(C)C[C@H](C[O-])O1 < COC1(C)C[CH-]OCO1 < [CH2-][C@@](O)(C[C@H]1CO1)OC
0.0, 9.4 ± 0.4, 12.2 ± 0.4, 14.7 ± 0.4, 36.5 ± 0.5, 45.2 ± 0.4

CC1=CC(Cl)=CCO1 < C=C1C=C(Cl)CCO1 < C=C/C(Cl)=C\C(C)=O < CC1C=C(Cl)C=CO1 < C[C@]12C=C(Cl)C[C@H]1O2 < C[C@]12C[C@@]1(Cl)C=CO2
0.0, 0.7 ± 0.6, 1.1 ± 0.6, 1.9 ± 0.6, 10.0 ± 0.6, 13.2 ± 0.6

O=C(O)/C(Cl)=N/O < O=C(O)/C(Cl)=N\O < OC1=C(Cl)N(O)O1
0.0, 3.4 ± 0.5, 77.6 ± 0.5